Isomers, calculated energies in kcal/mol (gas phase, electronic energies; best shapes found; machine-learned potential)

isomer,energy
O/N=C1/CCOC12CCS2,0.0
O/N=C1/CCO/C1=C\CS,0.6 ± 0.7
C=C/C(=N/O)C(=O)CCS,0.7 ± 0.7
SC[C@H]1ON=C2CCO[C@H]21,2.6 ± 0.7
O/N=C1/CCO[C@H]1[C@@H]1CS1,4.2 ± 0.7
C=CC1(S)OCC/C1=N/O,6.4 ± 0.7
O=NC1=C(CCS)OCC1,9.1 ± 0.7

isomer,energy
S=C(Cl)C1=C(Cl)CCS1,0.0
S=C=C1SCCC1(Cl)Cl,7.9 ± 0.6
ClC1=C2SCCC2(Cl)S1,10.2 ± 0.6
C/C=C(/Cl)C(=S)C(=S)Cl,19.1 ± 0.6
ClS[C]C1=C(Cl)CCS1,23.5 ± 0.6

isomer,energy
O=C1CCC(P)=N1,0.0
N=C1CCC(=O)P1,5.2 ± 0.5
N=C1CC(C=O)P1,21.9 ± 0.5
NC(=P)CC=C=O,23.1 ± 0.5
N=C(P)CC=C=O,28.1 ± 0.5

isomer,energy
C=N[C@H]1C=CNC[C@]1(C)F,0.0
C[C@]1(F)CN=C[C@@H]2CN[C@@H]21,3.8 ± 0.7
C=C/C=N\CC(C)(F)C=N,13.3 ± 0.7
C=N/C=C/CN/C=C(\C)F,25.8 ± 0.7
C=[NH+][C@H]1C=C[N-]C[C@]1(C)F,45.8 ± 2.1
C[C@]1(F)C[N-]C=C2C[NH2+][C@@H]21,54.5 ± 0.7
CC1(F)/C=[NH+]/C/C=C\[N-]C1,60.9 ± 2.1

isomer,energy
CCC1(C)BCC(C)=C1O,0.0
B/C=C(/CC)C(O)=C(C)C,22.1 ± 0.7
BC/C(=C/C)C(O)=C(C)C,23.5 ± 0.7
CCC1(C(O)=C(C)C)BC1,35.7 ± 0.7

isomer,energy
CC1(C)C=C(OCN)NCN1,0.0
C=NC(C)(C)CC(=N)OCN,7.1 ± 0.8
CC1(C)C=C([OH+]CN)[N-]CN1,60.3 ± 0.8